Computed reactant, transition state and product (gas phase, no zero-point energy; from a machine-learned potential, ±3 kJ/mol)

CN1C=CC(=S)N(C)C1 → CN1C=[N+](C)C([S-])=CC1 (hydrogen shift)

Reactant (Å):
C 0.95 -2.36 0.51
N 0.79 -0.97 0.15
C 1.24 -0.57 -1.09
C 0.81 0.57 -1.67
C -0.05 1.49 -0.95
S -0.38 3.01 -1.51
N -0.50 1.02 0.25
C -1.42 1.80 1.05
C -0.50 -0.41 0.47
H 0.82 -2.47 1.59
H 0.22 -3.00 0.01
H 1.95 -2.69 0.25
H 2.00 -1.19 -1.54
H 1.19 0.89 -2.62
H -1.47 1.37 2.05
H -2.42 1.82 0.60
H -1.06 2.83 1.10
H -0.72 -0.61 1.52
H -1.28 -0.89 -0.15

Transition state (Å), 288 kJ/mol above it:
C 1.31 -2.07 0.81
N 1.06 -0.73 0.31
C 0.81 -0.73 -1.12
C 0.67 0.55 -1.68
C 0.03 1.54 -0.88
S -0.22 3.14 -1.28
N -0.57 0.96 0.24
C -1.69 1.64 0.87
C -0.27 -0.32 0.59
H 1.32 -2.05 1.90
H 0.55 -2.78 0.46
H 2.28 -2.40 0.46
H 1.25 -1.54 -1.68
H 0.80 0.74 -2.73
H -2.14 0.97 1.59
H -2.40 1.95 0.11
H -1.32 2.54 1.37
H -0.77 -0.71 1.47
H -0.54 -1.05 -0.79

Product (Å), at 83 kJ/mol:
C 0.86 -2.31 0.69
N 0.47 -1.05 0.10
C 0.71 -0.88 -1.33
C 0.54 0.55 -1.72
C -0.12 1.48 -0.99
S -0.42 3.11 -1.35
N -0.60 1.00 0.31
C -1.39 1.88 1.17
C -0.22 -0.16 0.78
H 0.56 -2.35 1.73
H 0.38 -3.13 0.15
H 1.94 -2.43 0.63
H 1.72 -1.24 -1.55
H 0.96 0.86 -2.67
H -1.66 1.33 2.07
H -2.28 2.19 0.63
H -0.82 2.77 1.41
H -0.47 -0.41 1.80
H 0.02 -1.56 -1.86

Bond lengths, start to saddle to product (Å; atoms in order): C9-H19 1.11, 1.59, 3.00; C3-H19 2.71, 1.43, 1.10